Calculated reactions (gas phase, electronic energies; relative to separate molecules; closed-shell steps only; machine-learned potential)

reaction, barrier (kJ/mol)
C=CC#CO/C=C/N>>C#CN.C=CC=C=O,188 ± 2
C=CC#CO/C=C/N>>C=C/C=C1\OC1C=N,261 ± 3
C[C@H](S)C[C@](O)(S)CO>>CC(S)CC(=S)CO.O,167 ± 3
C[C@H](S)C[C@](O)(S)CO>>CC(S)CC(=O)CO.S,194 ± 3
C[C@H](S)C[C@](O)(S)CO>>CC1CC(O)([S-])C[SH+]1.O,227 ± 3
C[C@H](S)C[C@](O)(S)CO>>CC(S)/C=C(/O)CO.S,228 ± 3
C[C@H](S)C[C@](O)(S)CO>>CC(S)/C=C(/S)CO.O,310 ± 3
C[C@H](S)C[C@](O)(S)CO>>OCC(O)(S)CCCS,401 ± 3
C=C1NC1S.S=c1[nH][nH]scno1>>S[C@H]1N=C1C[C@]1(S)NNSC=NO1,86 ± 4
C=C1NC1S.S=c1[nH][nH]scno1>>S[C@H]1N=C1C[C@@]1(S)NNSC=NO1,125 ± 4
C=C1NC1S.S=c1[nH][nH]scno1>>S[C@H]1N[C@H]1CSc1n[nH]scno1,127 ± 4
C=C1NC1S.S=c1[nH][nH]scno1>>C=C(N)C=S.S=c1[nH][nH]scno1,130 ± 4
C=C1NC1S.S=c1[nH][nH]scno1>>CC(=N)C=S.S=c1[nH][nH]scno1,147 ± 4
C=C1NC1S.S=c1[nH][nH]scno1>>S=C1NNSCN(CC2=NC2S)O1,165 ± 4
C=CC/C(C)=C(/Cl)C=C>>C[C@]12C[C@H]1CCC=C2Cl,147 ± 3
C=C=NC[SiH3].CCP(Cl)ON>>CCP(Cl)ON/C(C)=N\C[SiH3],171 ± 3
C=C=NC[SiH3].CCP(Cl)ON>>NOP(Cl)CCC1CN1C[SiH3],317 ± 3
C=CC(=C)C=C.CCC1COP1>>C=C/C(C)=C/C[C@H]1OP[C@@H]1CC,195 ± 9
C/C(C#N)=C\S.CC(O)/C=C\S>>C/C(C#N)=C\S[C@H](S)C[C@H](C)O,154 ± 9
CC(=O)NC1=NOCC1>>C=C([O-])/[NH+]=C1/CCON1,197 ± 3
CC(=O)NC1=NOCC1>>CC(=O)/N=C1\CCON1,234 ± 3
CC(=O)NC1=NOCC1>>C=C(O)NC1=NOCC1,304 ± 3
CC(=O)NC1=NOCC1>>CC(=O)NC1=CC[OH+][N-]1,312 ± 3
CC(=O)NC1=NOCC1>>CC(=O)NC#N.CC=O,320 ± 3
CC(=O)NC1=NOCC1>>C=C=O.NC1=NOCC1,336 ± 3
CC(=O)NC1=NOCC1>>C.O=C=NC1=NOCC1,360 ± 3
CC(=O)NC1=NOCC1>>CCON=C=NC(C)=O,434 ± 3
C=CC(O)(C#CO)O/C=C/O>>C=CC(O)=C=C(O)C(O)C=O,79 ± 2
C=CC(O)(C#CO)O/C=C/O>>O=CC(O)C/C=C(\O)C#CO,91 ± 2
C=CC(O)(C#CO)O/C=C/O>>C=CC(=O)C#CO.O=CCO,127 ± 2
C=CC(O)(C#CO)O/C=C/O>>C[C@H]1C(=C=O)[C@@]1(O)O/C=C/O,152 ± 2
C=N/C=N/C(N)C=S>>N[C@H]1[C@@H]2SCN=CN12,112 ± 2
C=N/C=N/C(N)C=S>>C=NC1N=C(N)CS1,138 ± 2
C=N/C=N/C(N)C=S>>NC1CSCN=C=N1,214 ± 2
C=N/C=N/C(N)C=S>>C=NC1NC(N)=CS1,249 ± 2
CC1CC=C1F>>C=C/C(F)=C/C,146 ± 2
CC1CC=C1F>>C=C/C(F)=C\C,168 ± 2
CC1CC=C1F>>CC(F)C1=CC1,402 ± 2
CCN(C)OC(C)CF>>C=NCC.CC(O)CF,243 ± 3
CCN(C)OC(C)CF>>C/C=N/C.CC(O)CF,248 ± 3